Lowest calculated barriers found (gas phase, no zero-point energy; relative to separate molecules; products apart, ions in contact; closed-shell steps only; machine-learned potential)

{"reactant": "C#N.O=[N+]([O-])/C=C/CF", "reactions_kcal_mol": [{"product": "[O-][N+]1=CC(CF)N=CO1", "barrier": 31.9, "reaction_energy": -8.1, "error": 0.6, "type": "[4+2] cycloaddition"}, {"product": "FC/C=C/N1OC=NO1", "barrier": 41.5, "reaction_energy": 26.9, "error": 0.6, "type": "[3+2] cycloaddition"}, {"product": "N=CO[N+]([O-])=C=CCF", "barrier": 55.3, "reaction_energy": 32.8, "error": 0.6, "type": "addition"}]}
{"reactant": "C#CC/C=C/[N+](=O)[O-].C#N", "reactions_kcal_mol": [{"product": "C#CC/C=C/N=C\\ON=O", "barrier": 73.9, "reaction_energy": -10.9, "error": 0.7}, {"product": "C#CC/C=C\\[N+]#C.O=N[O-]", "barrier": 79.5, "reaction_energy": 65.2, "error": 0.8, "type": "substitution at carbon"}]}
{"reactant": "CS(=O)(=O)/C=C/[N+](=O)[O-].F", "reactions_kcal_mol": [{"product": "CS(=O)(O)=CC(F)[N+](=O)[O-]", "barrier": 33.0, "reaction_energy": 20.7, "error": 0.7, "type": "addition"}, {"product": "CS(=O)(=O)/C=C/F.O=NO", "barrier": 44.5, "reaction_energy": 0.8, "error": 0.7}, {"product": "CS(=O)(=O)CC(F)[N+](=O)[O-]", "barrier": 54.0, "reaction_energy": -16.8, "error": 0.7, "type": "addition"}]}
{"reactant": "CC(C)(C)/C=C/[N+](=O)[O-].F", "reactions_kcal_mol": [{"product": "CC(C)(C)CC(F)[N+](=O)[O-]", "barrier": 58.4, "reaction_energy": -11.1, "error": 0.7, "type": "addition"}, {"product": "CC(C)(C)/C=C/N=O.OF", "barrier": 87.2, "reaction_energy": 76.5, "error": 0.7}]}
{"reactant": "F.O=[N+]([O-])/C=C\\Br", "reactions_kcal_mol": [{"product": "[O-]/[N+](O)=C/C(F)Br", "barrier": 29.6, "reaction_energy": -4.1, "error": 0.5, "type": "addition"}, {"product": "O=[N+]([O-])C(F)CBr", "barrier": 58.3, "reaction_energy": -17.4, "error": 0.5, "type": "addition"}]}
{"reactant": "F.O=[N+]([O-])/C=C\\Cl", "reactions_kcal_mol": [{"product": "[O-]/[N+](O)=C/C(F)Cl", "barrier": 29.3, "reaction_energy": -4.0, "error": 0.5, "type": "addition"}, {"product": "O=[N+](O)/C=C\\Cl.[F-]", "barrier": 42.4, "reaction_energy": 41.7, "error": 0.5, "type": "hydrogen transfer between molecules"}, {"product": "O=[N+]([O-])CC(F)Cl", "barrier": 50.9, "reaction_energy": -18.7, "error": 0.5, "type": "addition"}, {"product": "F/C=C\\Cl.O=NO", "barrier": 51.3, "reaction_energy": 1.1, "error": 0.6}]}
{"reactant": "F.O=[N+]([O-])/C=C/OC(F)(F)F", "reactions_kcal_mol": [{"product": "[O-]/[N+](O)=C/C(F)OC(F)(F)F", "barrier": 24.4, "reaction_energy": -3.8, "error": 0.8, "type": "addition"}]}
{"reactant": "F.O=[N+]([O-])/C=C/C(F)(F)F", "reactions_kcal_mol": [{"product": "[O-]/[N+](O)=C/C(F)C(F)(F)F", "barrier": 30.4, "reaction_energy": 0.3, "error": 0.7, "type": "addition"}, {"product": "O=[N+]([O-])C(F)CC(F)(F)F", "barrier": 57.7, "reaction_energy": -15.9, "error": 0.7, "type": "addition"}]}
{"reactant": "O=[N+]([O-])/C=C/[SiH3].S", "reactions_kcal_mol": [{"product": "[O-]/[N+](O)=C/C([SiH3])S", "barrier": 24.8, "reaction_energy": -6.5, "error": 0.5, "type": "addition"}, {"product": "ON(/C=C/[SiH3])OS", "barrier": 34.2, "reaction_energy": 15.1, "error": 2.1, "type": "addition"}, {"product": "[O-][N+](O)(S)/C=C/[SiH3]", "barrier": 39.6, "reaction_energy": 23.7, "error": 2.1, "type": "addition"}, {"product": "O=[N+]([O-])C(S)C[SiH3]", "barrier": 49.5, "reaction_energy": -20.3, "error": 0.5, "type": "addition"}, {"product": "O=N/C=C/[SiH3].O=[SH2]", "barrier": 72.9, "reaction_energy": 25.9, "error": 0.5, "type": "substitution at oxygen"}]}
{"reactant": "C=C[N+](=O)[O-].S", "reactions_kcal_mol": [{"product": "[O-]/[N+](O)=C/CS", "barrier": 24.5, "reaction_energy": -8.8, "error": 0.5, "type": "addition"}, {"product": "C=CN(O)OS", "barrier": 34.5, "reaction_energy": 15.8, "error": 2.0, "type": "addition"}, {"product": "C=C[N+]([O-])(O)S", "barrier": 40.9, "reaction_energy": 24.4, "error": 0.4, "type": "addition"}, {"product": "C=CN=O.O=[SH2]", "barrier": 72.3, "reaction_energy": 25.4, "error": 0.5, "type": "substitution at oxygen"}]}
{"reactant": "COC/C=C\\[N+](=O)[O-].S", "reactions_kcal_mol": [{"product": "COC/C=C\\[N+]([O-])(O)S", "barrier": 41.3, "reaction_energy": 26.5, "error": 2.1, "type": "addition"}]}
{"reactant": "O.O=[N+]([O-])/C=C\\OC(F)(F)F.S", "reactions_kcal_mol": [{"product": "FC(F)(F)O/C=C\\S.O.O=NO", "barrier": 46.0, "reaction_energy": -11.1, "error": 0.8}]}